Reactions found by calculation (gas phase, no zero-point energy; reactants and products apart; closed-shell steps only; machine-learned potential)

O=C(O)Cc1ccc([CH2:1][CH2:2][OH:3])cc1 → O=C(O)Cc1ccc([CH3:1])cc1.[CH2:2]=[O:3] (loss of formaldehyde): broken C1–C2, O3–H4; formed C1–H4; activation energy 390 ± 2 kJ/mol   reaction energy 81 ± 2 kJ/mol

C=C/C(C)=[C:2](\C#[CH:1])[CH:3](C)[CH3:4] → C=CC(C)=[C:2]=C=[CH2:1].C[CH:3]=[CH2:4] (loss of propene): broken C2–C3, C4–H5; formed C1–H5; activation energy 271 ± 2 kJ/mol   reaction energy 138 ± 2 kJ/mol

CC(C)/C(C#[CH:1])=[C:2](\C)[CH:3]=[CH2:4] → CC(C)C1=C=[CH:1][C@@H:3]2[C@@:2]1(C)[CH2:4]2 (rearrangement): formed C1–C3, C2–C4; activation energy 273 ± 9 kJ/mol   reaction energy 178 ± 9 kJ/mol

C=[CH:3]/[C:2](C)=C(\C#[CH:1])C(C)C → C=[C:3]1[CH:1]=C=C(C(C)C)[CH:2]1C (rearrangement): broken C3–H4; formed C1–C3, C2–H4; activation energy 307 ± 9 kJ/mol   reaction energy 130 ± 9 kJ/mol

C#C/[C:1](C(C)C)=[C:2](\C=C)[CH3:3] → C#C[C@:1]1(C(C)C)[C@H:2](C=C)[CH2:3]1 (rearrangement): broken C3–H4; formed C1–C3, C2–H4; activation energy 324 ± 9 kJ/mol   reaction energy 46 ± 2 kJ/mol

C=C/C(C)=C(\[C:2]#[CH:1])[CH:3](C)C → C=C/C(C)=C1\[C:2](=[CH2:1])[C:3]1(C)C (rearrangement): broken C3–H4; formed C1–H4, C2–C3; activation energy 335 ± 9 kJ/mol   reaction energy 43 ± 2 kJ/mol

COc1cc[cH:2][cH:1]c1.C[BH2:3] → COC1=C[CH2:1][CH:2]([BH:3]C)C=C1 (addition): broken B3–H4; formed C1–H4, C2–B3; activation energy 63 ± 3 kJ/mol   reaction energy 11 ± 3 kJ/mol

CO[c:2]1cccc[cH:1]1.C[BH2:3] → CO[C@@H:2]1C=CC=C[C@H:1]1[BH:3]C (addition): broken B3–H4; formed C1–B3, C2–H4; activation energy 76 ± 3 kJ/mol   reaction energy 15 ± 3 kJ/mol

COc1c[cH:1]cc[cH:2]1.C[BH2:3] → COC1=C[CH2:1]C=C[CH:2]1[BH:3]C (addition): broken B3–H4; formed C1–H4, C2–B3; activation energy 152 ± 3 kJ/mol   reaction energy -9 ± 3 kJ/mol

COc1c[cH:2]cc[cH:1]1.C[BH2:3] → COC1=C[CH:2]([BH:3]C)C=C[CH2:1]1 (addition): broken B3–H4; formed C1–H4, C2–B3; activation energy 187 ± 3 kJ/mol   reaction energy -12 ± 3 kJ/mol

C[BH2:4].C[O:3][c:2]1cc[cH:1]cc1 → C[O+:3]1[C:2]2(C=C[CH2:1]C=C2)[BH-:4]1C (two become one): broken B4–H5; formed C1–H5, C2–B4, O3–B4; activation energy 188 ± 3 kJ/mol   reaction energy 15 ± 3 kJ/mol

CC[OH:3].c1ccc([C:1]#[CH:2])cc1 → CC[O:3]/[CH:2]=[CH:1]/c1ccccc1 (addition): broken O3–H4; formed C1–H4, C2–O3; activation energy 204 ± 2 kJ/mol   reaction energy -135 ± 2 kJ/mol

C(c1cccc[cH:1]1)#[CH:2].CC[OH:3] → CC[O:3][CH:2]=C=C1C=CC=C[CH2:1]1 (addition): broken O3–H4; formed C1–H4, C2–O3; activation energy 271 ± 2 kJ/mol   reaction energy 62 ± 2 kJ/mol

C#C[c:1]1cc[cH:2]cc1.CC[OH:3] → C#C[C:1]1([O:3]CC)C=C[CH2:2]C=C1 (addition): broken O3–H4; formed C1–O3, C2–H4; activation energy 300 ± 2 kJ/mol   reaction energy 100 ± 2 kJ/mol

C#Cc1c[cH:2]cc[cH:1]1.OC[CH3:3] → C#CC1=C[CH:2]([CH2:3]CO)C=C[CH2:1]1 (addition): broken C3–H4; formed C1–H4, C2–C3; activation energy 324 ± 2 kJ/mol   reaction energy 50 ± 2 kJ/mol

CC([CH2:1][C:2](=O)/N=[CH:3]/[SiH3])=[O:4] → CC(=[CH2:1])[O:4][CH:3]([SiH3])N=[C:2]=O ([3,3] sigmatropic shift): broken C1–C2; formed C3–O4; activation energy 142 ± 3 kJ/mol   reaction energy 20 ± 3 kJ/mol

[SiH3]/C=N/[C:1](CC([CH3:3])=[O:4])=[O:2] → [SiH3]/C=N/[C:1]1([OH:2])CC(=[CH2:3])[O:4]1 (rearrangement): broken C3–H5; formed C1–O4, O2–H5; activation energy 233 ± 3 kJ/mol   reaction energy 112 ± 3 kJ/mol

CC(=O)CC(=O)/[N:1]=C/[SiH3:2] → CC(=O)CC(=O)[NH:1]C=[SiH2:2] ([1,3] hydrogen shift): broken Si2–H3; formed N1–H3; activation energy 242 ± 3 kJ/mol   reaction energy 10 ± 3 kJ/mol

CC(=O)[CH2:1]C(/N=C/[SiH3])=[O:2] → CC(=O)/[CH:1]=C(/N=C/[SiH3])[OH:2] ([1,3] hydrogen shift): broken C1–H3; formed O2–H3; activation energy 266 ± 3 kJ/mol   reaction energy 40 ± 3 kJ/mol

O=C(CC([CH3:1])=[O:2])/N=C/[SiH3] → O=C(CC(=[CH2:1])[OH:2])/N=C/[SiH3] ([1,3] hydrogen shift): broken C1–H3; formed O2–H3; activation energy 299 ± 3 kJ/mol   reaction energy 42 ± 3 kJ/mol

CCS[C:1](C)(C(=O)[SH:3])[F:2] → CCS[C:1]1(C)C(=O)[S:3]1.[FH:2] (loss of hydrogen fluoride): broken C1–F2, S3–H4; formed C1–S3, F2–H4; activation energy 132 ± 3 kJ/mol   reaction energy 81 ± 3 kJ/mol

CCSC(C)(F)C(=[O:1])[SH:2] → CCSC(C)(F)C([OH:1])=[S:2] ([1,3] hydrogen shift): broken S2–H3; formed O1–H3; activation energy 136 ± 3 kJ/mol   reaction energy 16 ± 3 kJ/mol

C[CH2:1][S:2][C:3](C)(F)C(S)=[O:4] → C/[C:3](F)=C(\S)[OH:4].C[CH:1]=[S:2] (fragmentation): broken C1–H5, S2–C3; formed O4–H5; activation energy 230 ± 3 kJ/mol   reaction energy 169 ± 3 kJ/mol

CC(F)(SC[CH3:1])[C:2](=O)[SH:3] → CC1(F)SC[CH2:1][C:2]1=O.[SH2:3] (loss of hydrogen sulfide): broken C1–H4, C2–S3; formed C1–C2, S3–H4; activation energy 302 ± 3 kJ/mol   reaction energy 28 ± 3 kJ/mol

CCS[C:1](C)(F)[C:2](=O)[SH:3] → CCS[CH:1](C)F.O=[C:2]=[S:3] (fragmentation): broken C1–C2, S3–H4; formed C1–H4; activation energy 321 ± 3 kJ/mol   reaction energy -31 ± 3 kJ/mol